Easiest reactions found, calculated (gas phase, electronic energies; reactants and products apart; from a machine-learned potential)

reactant: CC1(OC=O)C=C(O)CC1
product: CC1=CC(O)(OC=O)CC1
barrier: 109 ± 2 kJ/mol
reaction energy: -19 ± 2 kJ/mol

reactant: CC1(OC=O)C=C(O)CC1
product: CC1(OC=O)CCC(=O)C1
barrier: 276 ± 2 kJ/mol
reaction energy: -41 ± 2 kJ/mol

reactant: CC1(OC=O)C=C(O)CC1
product: CCC(C)(C=C=O)OC=O
barrier: 354 ± 2 kJ/mol
reaction energy: 52 ± 2 kJ/mol

reactant: CC1=C(C(C)CCF)CO1
product: C=C(C(C)=O)C(C)CCF
barrier: 126 ± 3 kJ/mol
reaction energy: -108 ± 3 kJ/mol

reactant: CC1=C(C(C)CCF)CO1
product: C=O.CC#CC(C)CCF
barrier: 315 ± 3 kJ/mol
reaction energy: 81 ± 3 kJ/mol

reactant: C=C=N[C@@H](C)C[C@@]1(O)C[C@@H]1C
product: C=CC[C@@]1(O)C[C@@H]1C.CC#N
barrier: 161 ± 3 kJ/mol
reaction energy: -19 ± 3 kJ/mol

reactant: C=C=N[C@@H](C)C[C@@]1(O)C[C@@H]1C
product: C=C=NC(C)CC(=O)CCC
barrier: 290 ± 3 kJ/mol
reaction energy: -81 ± 3 kJ/mol

reactant: C=C=N[C@@H](C)C[C@@]1(O)C[C@@H]1C
product: C=C=NC(C)CC(O)=C(C)C
barrier: 305 ± 3 kJ/mol
reaction energy: -44 ± 3 kJ/mol

reactant: C=C=N[C@@H](C)C[C@@]1(O)C[C@@H]1C
product: C=C=N[C@@H](C)C[C@@H](O)C(=C)C
barrier: 306 ± 3 kJ/mol
reaction energy: -19 ± 3 kJ/mol

reactant: C=C=N[C@@H](C)C[C@@]1(O)C[C@@H]1C
product: C=C=NC(C)C.CC1CC1=O
barrier: 427 ± 3 kJ/mol
reaction energy: 118 ± 3 kJ/mol

reactant: CC#CNC#N.CSSC1C=C1
product: CSS[C@@H]1C[C@H]1C(C)=C=NC#N
barrier: 65 ± 4 kJ/mol
reaction energy: -267 ± 4 kJ/mol